Computed reactions, easiest found (gas phase, no zero-point energy; relative to separate molecules; products apart, ions in contact; closed-shell steps only; machine-learned potential)

**NC/C=C/ON.O=C=C(Br)C1=NOO1**
→ NO/C=C/C=[NH2+].[O-]/C=C(\Br)C1=NOO1: ΔE = -16.6 ± 1.0 kcal/mol   barrier 10.5 ± 1.0 kcal/mol  (hydrogen transfer between molecules)
→ NO/C=C/C(N)O/C=C(/Br)C1=NOO1: ΔE = -20.8 ± 1.0 kcal/mol   barrier 18.6 ± 1.0 kcal/mol  (addition)
**CC(F)PC(=O)O**
→ C/C=P/C(=O)O.F: ΔE = +9.7 ± 0.5 kcal/mol   barrier 50.4 ± 0.5 kcal/mol  (loss of hydrogen fluoride)
→ CC(F)P.O=C=O: ΔE = -5.3 ± 0.5 kcal/mol   barrier 51.1 ± 0.5 kcal/mol  (loss of carbon dioxide)
→ C/C=P\C(=O)O.F: ΔE = +12.6 ± 0.5 kcal/mol   barrier 52.9 ± 0.5 kcal/mol  (loss of hydrogen fluoride)
→ CC(F)P=C(O)O: ΔE = +19.9 ± 0.5 kcal/mol   barrier 53.1 ± 0.5 kcal/mol  ([1,3] hydrogen shift)
→ CC=[PH](F)C(=O)O: ΔE = +5.7 ± 0.5 kcal/mol   barrier 56.8 ± 0.5 kcal/mol  ([1,2] shift of a group)
→ CC(F)P=C=O.O: ΔE = +21.9 ± 0.5 kcal/mol   barrier 60.1 ± 0.5 kcal/mol  (loss of water)
→ C=CF.OC(O)=P: ΔE = +44.7 ± 0.5 kcal/mol   barrier 62.9 ± 0.5 kcal/mol
→ CC=P.O=C(O)F: ΔE = +14.9 ± 0.5 kcal/mol   barrier 63.5 ± 0.5 kcal/mol
**CCO[C@](O)(S)[C@@H](N)O**
→ CCOC(=O)C(N)O.S: ΔE = -1.5 ± 0.6 kcal/mol   barrier 35.9 ± 0.6 kcal/mol  (loss of hydrogen sulfide)
→ CCO.NC(O)C(O)=S: ΔE = +9.5 ± 0.6 kcal/mol   barrier 37.6 ± 0.6 kcal/mol  (loss of ethanol)
→ CCO.NC(O)C(=O)S: ΔE = +7.4 ± 0.6 kcal/mol   barrier 44.1 ± 0.6 kcal/mol  (loss of ethanol)
→ CCOC(O)(S)C=N.O: ΔE = +19.1 ± 0.6 kcal/mol   barrier 64.3 ± 0.6 kcal/mol  (loss of water)
→ C=C.NC(O)C(O)(O)S: ΔE = +18.1 ± 0.6 kcal/mol   barrier 71.2 ± 0.6 kcal/mol  (loss of ethylene)
**N[SiH]1C(=O)CCOC1=S**
→ N[SiH]1CCOC1=S.[C-]#[O+]: ΔE = -4.5 ± 0.6 kcal/mol   barrier 39.0 ± 0.7 kcal/mol  (loss of carbon monoxide)
→ N[Si]1=C(S)OCCC1=O: ΔE = +23.6 ± 0.6 kcal/mol   barrier 50.4 ± 0.6 kcal/mol  ([1,3] hydrogen shift)
→ [NH2+]=[Si]=C([O-])CCOC=S: ΔE = +23.8 ± 0.6 kcal/mol   barrier 51.4 ± 0.6 kcal/mol
→ C=CC(=O)[SiH](N)C(=O)S: ΔE = -0.5 ± 0.6 kcal/mol   barrier 55.1 ± 0.6 kcal/mol
→ O[C@]12CCOC(=S)[Si@H]1N2: ΔE = +33.4 ± 0.7 kcal/mol   barrier 59.0 ± 0.7 kcal/mol
→ N[SiH]1C(=S)OCC=C1O: ΔE = +2.5 ± 0.6 kcal/mol   barrier 65.7 ± 0.6 kcal/mol  ([1,3] hydrogen shift)
→ C=CC(=O)[SiH](N)C(O)=S: ΔE = +1.4 ± 0.6 kcal/mol   barrier 69.6 ± 0.6 kcal/mol
**C[C@H]1CSC(=O)O[C@@]1(C)C=O**
→ CC1[CH-][S+]2C(=O)OC1(C)C2O: ΔE = +47.8 ± 0.8 kcal/mol   barrier 51.6 ± 0.8 kcal/mol
→ C=C(C=O)C(C)CSC(=O)O: ΔE = +5.0 ± 0.8 kcal/mol   barrier 59.0 ± 0.8 kcal/mol
→ CC(=C=O)C(C)CSC(=O)O: ΔE = +4.7 ± 0.8 kcal/mol   barrier 72.2 ± 0.9 kcal/mol
→ C[C@@H](C=S)[C@](C)(C=O)OC=O: ΔE = +21.4 ± 0.8 kcal/mol   barrier 87.7 ± 0.8 kcal/mol
**C=C(C)NC(C)(CC)CN**
→ C/C=C(\C)CN.CC(C)=N: ΔE = +14.7 ± 0.7 kcal/mol   barrier 55.6 ± 0.7 kcal/mol
→ CCC(C)(CN)N=C(C)C: ΔE = +1.3 ± 0.7 kcal/mol   barrier 63.5 ± 0.7 kcal/mol  ([1,3] hydrogen shift)
→ CC1(C)CCC(C)(CN)N1: ΔE = -15.4 ± 0.7 kcal/mol   barrier 83.1 ± 2.1 kcal/mol
→ C=C(C)NC(C)CC.C=N: ΔE = +22.6 ± 0.7 kcal/mol   barrier 108.8 ± 0.7 kcal/mol
**CCCC#CC(C)C**
→ C=C.C=C=CC(C)C: ΔE = +28.8 ± 0.3 kcal/mol   barrier 60.8 ± 0.4 kcal/mol  (loss of ethylene)
→ CC=C=C(C)CCC: ΔE = +0.5 ± 0.3 kcal/mol   barrier 82.6 ± 2.0 kcal/mol  ([1,3] shift of a group)
→ CCC/C=C1/CC1C: ΔE = +7.7 ± 0.3 kcal/mol   barrier 106.3 ± 0.4 kcal/mol
→ C#CCCC.C=CC: ΔE = +28.0 ± 0.3 kcal/mol   barrier 108.9 ± 0.3 kcal/mol  (loss of propene)
→ CCCC#CCCC: ΔE = +0.7 ± 0.3 kcal/mol   barrier 129.9 ± 0.3 kcal/mol
**ClC1N=N1.O=C=C=CCCl**
→ O=C=CC(CCl)N1N=C1Cl: ΔE = -18.6 ± 0.7 kcal/mol   barrier 35.0 ± 0.7 kcal/mol  (addition)
→ O=C1/C(=C/CCl)N=NC1Cl: ΔE = -60.6 ± 0.7 kcal/mol   barrier 45.5 ± 2.2 kcal/mol
→ O=C(/C=C/CCl)N1N=C1Cl: ΔE = -27.1 ± 0.7 kcal/mol   barrier 47.2 ± 1.0 kcal/mol  (addition)
→ O=C(/C=C\CCl)N1N=C1Cl: ΔE = -26.2 ± 0.7 kcal/mol   barrier 48.0 ± 1.0 kcal/mol  (addition)